Easiest computed reactions found for Clc1ccc(C2CN2)cc1, by partner (electronic energies, gas phase; relative to separate molecules; machine-learned potential, ±1 kcal/mol)

| partner | products | barrier (kcal/mol) | reaction energy (kcal/mol) |
|---|---|---|---|
| formaldehyde oxide | ClC1=CC=C([C@@H]2CN2)[C@@H]2OOC[C@H]12 | 5.6 | -34.8 |
| ozone | ClC1=C[C@@H]2OOO[C@]2([C@H]2CN2)C=C1 | 15.0 | -23.2 |
| 1,3-butadiene | C=C[C@@H]1C[C@]2([C@H]3CN3)C=C[C@@]1(Cl)C=C2 | 35.2 | 5.1 |
| methyl vinyl ether | CO[C@@H]1C[C@]2([C@H]3CN3)C=C[C@@]1(Cl)C=C2 | 39.3 | 5.0 |
| pyrrole | ClC1=CC=C([C@@H]2CN2)[C@@H]2[C@H]1[C@@H]1C=C[C@H]2N1 | 42.1 | 25.9 |